Lowest calculated barriers found (electronic energies, gas phase; relative to the pair in contact; products in contact; closed-shell steps only)

{
 "reactant": "N#CCS.O=[N+]=O",
 "reactions_kcal_mol": [
  {
   "product": "N#[O+].[O-][N+]#CCS",
   "barrier": 41.6,
   "reaction_energy": 9.5,
   "error": 0.5,
   "type": "substitution at oxygen"
  },
  {
   "product": "N#CC=[SH+].O=NO",
   "barrier": 47.8,
   "reaction_energy": 5.5,
   "error": 2.1,
   "type": "hydrogen transfer between molecules"
  },
  {
   "product": "O=[N+]([O-])C12C[SH]1#[N+]2",
   "barrier": 53.1,
   "reaction_energy": 19.5,
   "error": 2.1
  }
 ]
}


{
 "reactant": "N#CCc1ccc([N+](=O)[O-])cc1.[Br-]",
 "reactions_kcal_mol": [
  {
   "product": "N#CCc1ccc(N=O)cc1.[O-]Br",
   "barrier": 70.8,
   "reaction_energy": 67.4,
   "error": 1.0,
   "type": "substitution at oxygen"
  }
 ]
}


{
 "reactant": "CC(C)CC#N.[Cl-]",
 "reactions_kcal_mol": [
  {
   "product": "CC(C)C=C=N.[Cl-]",
   "barrier": 49.7,
   "reaction_energy": 27.0,
   "error": 0.5,
   "type": "hydrogen shift, carried by another molecule"
  },
  {
   "product": "CC(C)CCl.[C-]#N",
   "barrier": 53.1,
   "reaction_energy": 37.6,
   "error": 0.5,
   "type": "substitution at carbon"
  },
  {
   "product": "C=CC.CC#N.[Cl-]",
   "barrier": 82.6,
   "reaction_energy": 21.3,
   "error": 0.5,
   "type": "loss of propene"
  },
  {
   "product": "CC(C)Cl.[CH2-]C#N",
   "barrier": 92.0,
   "reaction_energy": 51.0,
   "error": 2.1,
   "type": "substitution at carbon"
  }
 ]
}


{
 "reactant": "CC#N.[N-]=[N+]=[N-]",
 "reactions_kcal_mol": [
  {
   "product": "[CH2-]C#N.[N-]=[N+]=N",
   "barrier": 33.6,
   "reaction_energy": 28.4,
   "error": 0.4,
   "type": "hydrogen transfer between molecules"
  },
  {
   "product": "Cc1nnn[n-]1",
   "barrier": 33.9,
   "reaction_energy": -14.9,
   "error": 0.5,
   "type": "[3+2] cycloaddition"
  },
  {
   "product": "CN=[N+]=[N-].[C-]#N",
   "barrier": 48.6,
   "reaction_energy": 29.2,
   "error": 0.5,
   "type": "substitution at carbon"
  }
 ]
}


{
 "reactant": "CC(=O)CCC#N.[OH-]",
 "reactions_kcal_mol": [
  {
   "product": "CC(=O)C[CH-]C#N.O",
   "barrier": 1.7,
   "reaction_energy": -5.5,
   "error": 0.6,
   "type": "hydrogen transfer between molecules"
  },
  {
   "product": "C=C([O-])CCC#N.O",
   "barrier": 3.5,
   "reaction_energy": -14.1,
   "error": 0.6,
   "type": "hydrogen transfer between molecules"
  }
 ]
}


{
 "reactant": "N#CCc1ccc(C#N)cc1.[Br-]",
 "reactions_kcal_mol": [
  {
   "product": "N#CBr.[CH2-]c1ccc(C#N)cc1",
   "barrier": 79.1,
   "reaction_energy": 66.9,
   "error": 0.9,
   "type": "substitution at carbon"
  }
 ]
}